Calculated relative energies of isomers, kcal/mol (gas phase, no zero-point energy; best shapes found; machine-learned potential)

C/C=C\P(O)CO < CC/C=[P+](\[O-])CO < CCC1OCP1O < CCC1OP1CO < CCC(O)/P=C\O < CCC(O)/P=C/O
0.0, 4.3 ± 0.5, 5.4 ± 0.5, 12.1 ± 0.5, 14.0 ± 0.5, 18.2 ± 0.5

CCC(=O)C(C)(Cl)C=N < CO[C@H]1CN=C[C@@]1(C)Cl < C=C(OC)C(C)(Cl)C=N < CO[C@]1(C)N=C[C@@]1(C)Cl
0.0, 12.2 ± 0.6, 21.4 ± 0.6, 26.1 ± 0.6

N#CC(F)C(=N)N < N#CC(N)(F)C=N < N#C[C@]1(F)N[C@H]1N < N#C[C@]1(F)N[C@@H]1N < NC1NN=C=C1F
0.0, 6.9 ± 2.1, 23.4 ± 2.1, 23.9 ± 2.1, 91.3 ± 2.1

C=C1CCSC(C)=N1 < C=C1CCSC(=C)N1 < C=CC(=C)NC(C)=S < C=CC(=C)/N=C(/C)S < CC(=S)N=C1CCC1 < C=C(CC=S)/N=C/C < C=C1CCSC2CN12 < C=C=NC(=C)CCS < CC12CC(=N1)CCS2 < C=C1CC=[S+]C(C)[N-]1
0.0, 10.5 ± 0.6, 13.6 ± 0.6, 19.4 ± 0.6, 21.6 ± 0.6, 26.9 ± 0.6, 31.6 ± 0.6, 35.6 ± 0.6, 47.9 ± 0.6, 60.6 ± 2.1

N=CC(=O)CCCS < C1CSC2(C1)CNO2 < SCCCC1=CNO1 < SCCCC1[C]NO1
0.0, 39.1 ± 0.6, 60.4 ± 0.6, 88.6 ± 0.6

NC1(NO)C=NCC1 < N[C@]12CCN[C@H]1N2O < [NH3+]C1([N-]O)C=NCC1
0.0, 15.0 ± 0.6, 54.6 ± 0.6